Lowest calculated barriers found (electronic energies, gas phase; relative to separate molecules; products apart, ions in contact; closed-shell steps only)

{"reactant": "CP(Br)N1CCC1", "reactions_kcal_mol": [{"product": "Br.C=PN1CCC1", "barrier": 46.1, "reaction_energy": 53.4, "error": 0.5, "type": "loss of hydrogen bromide"}, {"product": "CP(Br)[NH+]1C[CH-]C1", "barrier": 89.2, "reaction_energy": 80.2, "error": 0.5, "type": "hydrogen shift"}]}

{"reactant": "C=C1B(O)C1Cl", "reactions_kcal_mol": [{"product": "C=C=CB(O)Cl", "barrier": 22.8, "reaction_energy": -54.6, "error": 0.4}, {"product": "C=C(B=O)CCl", "barrier": 47.0, "reaction_energy": -43.6, "error": 0.4}, {"product": "OB1C=C1CCl", "barrier": 47.1, "reaction_energy": -18.5, "error": 2.0, "type": "[1,3] shift of a group"}, {"product": "C=CC(Cl)B=O", "barrier": 50.4, "reaction_energy": -39.1, "error": 0.4}]}

{"reactant": "NOCNCON", "reactions_kcal_mol": [{"product": "C=O.NNCON", "barrier": 64.0, "reaction_energy": 4.3, "error": 2.1, "type": "loss of formaldehyde"}, {"product": "N.NOCNC=O", "barrier": 72.3, "reaction_energy": -46.8, "error": 2.1, "type": "loss of ammonia"}, {"product": "NO/C=N/CON.[H][H]", "barrier": 105.8, "reaction_energy": 25.6, "error": 0.5, "type": "loss of hydrogen"}]}

{"reactant": "ClCC1=C2[CH-][S+]21", "reactions_kcal_mol": [{"product": "S=CC#CCCl", "barrier": 8.9, "reaction_energy": -62.6, "error": 2.0}, {"product": "C#CC(=S)CCl", "barrier": 10.4, "reaction_energy": -63.2, "error": 2.0}]}

{"reactant": "C[C@@](O)(Cl)[C@@](C)(S)CN", "reactions_kcal_mol": [{"product": "CC(=O)C(C)(S)CN.Cl", "barrier": 30.4, "reaction_energy": 7.0, "error": 0.6, "type": "loss of hydrogen chloride"}, {"product": "C=C(O)C(C)(S)CN.Cl", "barrier": 35.5, "reaction_energy": 20.1, "error": 0.6, "type": "loss of hydrogen chloride"}, {"product": "CC(C)(CN)C(=O)Cl.S", "barrier": 72.5, "reaction_energy": 6.1, "error": 0.6, "type": "loss of hydrogen sulfide"}, {"product": "CC(=S)CN.CC(O)Cl", "barrier": 76.0, "reaction_energy": 24.1, "error": 0.6}, {"product": "CC(=S)C(C)(O)Cl.CN", "barrier": 76.6, "reaction_energy": 21.8, "error": 0.6, "type": "loss of methylamine"}, {"product": "C=C(Cl)C(C)(S)CN.O", "barrier": 79.4, "reaction_energy": 19.3, "error": 0.6, "type": "loss of water"}, {"product": "C[C@@](O)(Cl)[C@H](CN)CS", "barrier": 83.1, "reaction_energy": 4.9, "error": 0.7}, {"product": "CC(=O)Cl.CC(S)CN", "barrier": 88.4, "reaction_energy": 9.2, "error": 0.6}]}

{"reactant": "CC[C@]1(C)[C@H]2C[C@]21C", "reactions_kcal_mol": [{"product": "C=C(C)/C=C(/C)CC", "barrier": 43.5, "reaction_energy": -25.3, "error": 0.3}]}

{"reactant": "C#CC1=C=NCC(CN)C1=O", "reactions_kcal_mol": [{"product": "NCC1CN=C=CC#CC1=O", "barrier": 59.5, "reaction_energy": 3.8, "error": 0.8, "type": "[1,3] shift of a group"}, {"product": "C#CC1=C([O-])C(C=[NH2+])CN=C1", "barrier": 74.4, "reaction_energy": -13.7, "error": 0.8, "type": "[1,5] hydrogen shift"}, {"product": "C#CC1=C(O)C(CN)C=N[C]1", "barrier": 103.2, "reaction_energy": 22.4, "error": 0.9, "type": "[1,6] hydrogen shift"}]}

{"reactant": "C=C[C@]12O[C@@]1(Cl)CC[C@@H]2F", "reactions_kcal_mol": [{"product": "C=C[C@@]1(Cl)C(=O)CC[C@@H]1F", "barrier": 46.3, "reaction_energy": -16.6, "error": 2.1}, {"product": "F[C@H]1CC[C@]2(Cl)OCC=C12", "barrier": 48.9, "reaction_energy": -12.9, "error": 0.7, "type": "[1,3] shift of a group"}, {"product": "C=CC1=C(F)CCC1(O)Cl", "barrier": 62.0, "reaction_energy": -14.7, "error": 0.8}, {"product": "C=C[C@]1(O)C(Cl)=CC[C@@H]1F", "barrier": 65.2, "reaction_energy": -6.2, "error": 0.7}, {"product": "C=C=C1[C@@H](F)CC[C@@]1(O)Cl", "barrier": 70.4, "reaction_energy": 2.4, "error": 0.7}, {"product": "C/C=C1/OC(Cl)=CCC1F", "barrier": 70.7, "reaction_energy": -3.3, "error": 0.7}]}

{"reactant": "CC#CC1C=C1.CC(C)NC=S", "reactions_kcal_mol": [{"product": "C/C=C(/S/C=N/C(C)C)C1C=C1", "barrier": 31.6, "reaction_energy": -21.9, "error": 0.9, "type": "addition"}]}

{"reactant": "CC(C)(C)[NH2+]CCBr", "reactions_kcal_mol": [{"product": "C.CC(C)=[NH+]CCBr", "barrier": 79.6, "reaction_energy": 9.8, "error": 0.6, "type": "loss of methane"}]}

{"reactant": "C=C1CCCN=C1O", "reactions_kcal_mol": [{"product": "C=C1CCCNC1=O", "barrier": 33.6, "reaction_energy": -9.4, "error": 0.6, "type": "[1,3] hydrogen shift"}, {"product": "CC1=C(O)N=CCC1", "barrier": 64.8, "reaction_energy": 5.4, "error": 0.6, "type": "[1,5] hydrogen shift"}, {"product": "C=CCCCN=C=O", "barrier": 82.2, "reaction_energy": 5.0, "error": 0.6}]}

{"reactant": "O=C1ONC2=C1C2", "reactions_kcal_mol": [{"product": "C=C1[C]NOC1=O", "barrier": 4.7, "reaction_energy": -36.6, "error": 0.6, "type": "ring opening"}, {"product": "C=C1C=NOC1=O", "barrier": 46.9, "reaction_energy": -72.0, "error": 0.5}]}